Easiest reactions found, calculated (electronic energies, gas phase; products apart; closed-shell steps only)

reaction, barrier, reaction energy (kJ/mol)
OCC[C@H]1CC[C@@H]1c1cccs1>>OC/C=C/CC/C=C1/CC=CS1,260 ± 4,67 ± 4
OCC[C@H]1CC[C@@H]1c1cccs1>>C1=C[C@H]2OCC[C@H]3CC[C@@H]3[C@@H]2S1,341 ± 4,72 ± 4
OCC[C@H]1CC[C@@H]1c1cccs1>>C=C(c1cccs1)C(C)CCO,347 ± 9,-19 ± 4
OCC[C@H]1CC[C@@H]1c1cccs1>>C=O.C[C@H]1CC[C@@H]1c1cccs1,397 ± 4,75 ± 4
NC[C@H]1CC[C@@H]1S>>NCCCCC=S,274 ± 2,-8 ± 2
NC[C@H]1CC[C@@H]1S>>CCC(C=S)CN,282 ± 2,-15 ± 2
FCC1CCC1>>C=C1CCC1.F,272 ± 2,56 ± 2
FCC1CCC1>>C=C.C=CCF,284 ± 9,98 ± 2
FCC1CCC1>>FC1CCCC1,320 ± 2,-95 ± 2
FCC1CCC1>>C1C[C@@H]2C[C@H]12.F,325 ± 2,87 ± 2
FCC1CCC1>>C=CCCCF,325 ± 9,-16 ± 2
FCC1CCC1>>C=C(CC)CF,328 ± 9,-22 ± 2
FCC1CCC1>>C1=CCC1.CF,401 ± 9,129 ± 2
S[C@H]1CC[C@@H]1Oc1ccccc1>>O=C1C=CC=CC1.SC1=CCC1,255 ± 4,161 ± 4
S[C@H]1CC[C@@H]1Oc1ccccc1>>O=C1C=CC=CC1.SC1C=CC1,265 ± 4,172 ± 4
S[C@H]1CC[C@@H]1Oc1ccccc1>>C1=CC[C@@]2(C=C1)O[C@H]1CC[C@@H]1S2,275 ± 9,160 ± 4
S[C@H]1CC[C@@H]1Oc1ccccc1>>O=C1CCC1S.c1ccccc1,426 ± 4,23 ± 4
S[C@H]1CC[C@@H]1Cl>>Cl.S=CC1CC1,242 ± 2,79 ± 2
S[C@H]1CC[C@@H]1Cl>>Cl.SC1=CCC1,259 ± 2,92 ± 2
S[C@H]1CC[C@@H]1Cl>>Cl.SC1C=CC1,261 ± 2,103 ± 2
S[C@H]1CC[C@@H]1Cl>>CCC(Cl)C=S,290 ± 2,-13 ± 2
S[C@H]1CC[C@@H]1Cl>>S=CCCCCl,291 ± 2,-12 ± 2
S[C@H]1CC[C@@H]1Cl>>SC(Cl)C1CC1,327 ± 9,26 ± 2
S[C@H]1CC[C@@H]1Cl>>S[C@@H]1C[C@@H](Cl)C1,327 ± 2,8 ± 2
S[C@H]1CC[C@@H]1Cl>>ClC1=CCC1.S,327 ± 2,106 ± 2
S[C@H]1CC[C@@H]1Cl>>ClC1C=CC1.S,332 ± 9,113 ± 2
CC(=O)[C@H]1CC[C@@H]1c1cccs1>>C=CC(C)=O.C=Cc1cccs1,299 ± 9,84 ± 4
C#CC[C@H]1CC[C@@H]1[SiH3]>>C=C=C.[SiH3]C1=CCC1,238 ± 2,110 ± 2
C#CC[C@H]1CC[C@@H]1[SiH3]>>C=C=C.[SiH3]C1C=CC1,253 ± 2,120 ± 2
C#CC[C@H]1CC[C@@H]1[SiH3]>>C1=C[SiH2][C@H]2CC[C@@H]2C1,267 ± 2,-148 ± 2
C#CC[C@H]1CC[C@@H]1[SiH3]>>C#CC/C=C/[SiH3].C=C,286 ± 9,90 ± 2
C#CC[C@H]1CC[C@@H]1[SiH3]>>C=C1C[C@H]2CC[C@@H]2[SiH2]1,292 ± 2,-90 ± 2
C#CC[C@H]1CC[C@@H]1[SiH3]>>C#CCC(=C)C(C)[SiH3],341 ± 9,-18 ± 2
O=C(O)[C@H]1CC[C@@H]1C(F)F>>C=CC(=O)O.C=CC(F)F,264 ± 9,103 ± 3
O=C(O)[C@H]1CC[C@@H]1C(F)F>>C=C.O=C(O)/C=C/C(F)F,272 ± 9,111 ± 3
O=C(O)[C@H]1CC[C@@H]1C(F)F>>F.O=C(O)C1CC/C1=C/F,306 ± 3,105 ± 3
O=C(O)[C@H]1CC[C@@H]1C(F)F>>FC(F)C1CCC1.O=C=O,327 ± 3,-13 ± 3
CS(=O)C1CCC1S>>C[S+](O)[CH-]CCC=S,173 ± 2,108 ± 2
CS(=O)C1CCC1S>>[CH2-][S+](O)C1CCC1S,211 ± 2,125 ± 2
CS(=O)C1CCC1S>>C[S+](O)[C-]1CCC1S,229 ± 2,132 ± 2
CS(=O)C1CCC1S>>C[S+]1[CH-]CCC(S)O1,272 ± 2,114 ± 2
CS(=O)C1CCC1S>>CCC(C=S)S(C)=O,295 ± 2,-8 ± 2
CS(=O)C1CCC1S>>CS(=O)CCCC=S,307 ± 2,0 ± 2
CS(=O)C1CCC1S>>C[S+]1[CH-]C(S)CCO1,342 ± 2,112 ± 2
NC(=O)[C@H]1CC[C@H]1C=O>>N=C(O)[C@H]1CC[C@H]1C=O,194 ± 3,54 ± 3
NC(=O)[C@H]1CC[C@H]1C=O>>O=C1N[C@H](O)[C@@H]2CC[C@H]12,205 ± 3,-30 ± 3
NC(=O)[C@H]1CC[C@H]1C=O>>N=C1O[C@H](O)[C@@H]2CC[C@H]12,215 ± 3,35 ± 3
NC(=O)[C@H]1CC[C@H]1C=O>>N[C@]1(O)OC=C2CC[C@@H]21,280 ± 3,131 ± 3
NC(=O)[C@H]1CC[C@H]1C=O>>N=C=O.O=CC1CCC1,361 ± 3,72 ± 3
COC(=O)C1CCC1>>C=C.C=CC(=O)OC,257 ± 8,93 ± 1
COC(=O)C1CCC1>>COC(O)=C1CCC1,327 ± 1,129 ± 1
COC(=O)C1CCC1>>C=O.O=CC1CCC1,333 ± 1,151 ± 1
COC(=O)C1CCC1>>C=C(CC)C(=O)OC,336 ± 8,-25 ± 1
COC(=O)C1CCC1>>COC1=CCCCO1,350 ± 9,43 ± 1
COC(=O)C1CCC1>>OC1(C2CCC2)CO1,382 ± 1,121 ± 1
COC(=O)C1CCC1>>C1=CCC1.CO[C]O,387 ± 1,325 ± 1
COC(=O)C1CCC1>>COC1CCC1.[C-]#[O+],446 ± 1,103 ± 1
COC(=O)C1CCC1>>COC1CCCC1=O,471 ± 1,3 ± 1
C=C[C@H]1CC[C@H]1O>>C/C=C\CCC=O,128 ± 1,-57 ± 1
C=C[C@H]1CC[C@H]1O>>C/C=C/CCC=O,147 ± 1,-62 ± 1
C=C[C@H]1CC[C@H]1O>>C1C[C@H]2CC[C@H]2O1,313 ± 1,-41 ± 1
C=C[C@H]1CC[C@H]1O>>C=CCCCC=O,314 ± 1,-54 ± 1
C=C[C@H]1CC[C@H]1O>>C=CC(C=O)CC,325 ± 1,-54 ± 1